Calculated relative energies of isomers, kcal/mol (gas phase, no zero-point energy; best shapes found; ±0.5 kcal/mol)

O=C1CC=CNC1 < NCc1ccco1 < C=C=CC(=O)CN < C#CCC(=O)CN < C#CC/C(O)=C\N < NCC1C=C=CO1
0, 1, 26, 31, 41, 72

O=C1NC1(F)CO < OC/C(F)=C1\NO1 < OC[C@@]1(F)[C@H]2ON21
0, 53, 59